Loss of methane: 13 computed examples (gas phase, electronic energies; products apart, ions in contact; closed-shell steps only)

(reaction energy, barrier; kJ/mol)
C[C@@H](N)[C@](C)(O)CO>>C.CC(N)C(=O)CO  49 ± 2  368 ± 2
CC(=O)N[C@@H](C)O[C@H](C)Cl>>C.CC(=O)/N=C/OC(C)Cl  93 ± 3  427 ± 3
COC1=C(O)C(C)(F)ON1>>C.COc1noc(F)c1O  8 ± 3  313 ± 3
C[SiH]1NC(=C=S)C(=O)S1>>C.O=C1S[SiH]=NC1=C=S  195 ± 3  329 ± 3
C[C@@H](P)C[C@@H]1CO1>>C.P=CCC1CO1  82 ± 2  373 ± 9
CC=C=C(C(C)=O)C(C)=O>>C.CC#CC(=C=O)C(C)=O  82 ± 2  346 ± 2
C/[O+]=C/C(C)C>>C.CC(C)C#[O+]  -2 ± 1  309 ± 1
C=C(Br)COC(C)O>>C.C=C(Br)COC=O  3 ± 2  355 ± 2
CC(=O)N[C@@H](C)O[C@H](C)Cl>>C.C[C@H](Cl)O[C@H](C)N=C=O  70 ± 3  366 ± 3
C/C(N)=N/[C@@]1(C)C[C@@H]1N>>C.CC(=N)/N=C1\CC1N  151 ± 3  330 ± 3
C[BH2-][O+](C)CC1CCC1>>C.CBOCC1CCC1  -178 ± 3  258 ± 3
CC1(CCN)NCCO1>>C.NCCC1=NCCO1  14 ± 3  368 ± 3
CC/C(N)=C(/C)NC>>C.CCC(N)=C=NC  109 ± 2  419 ± 9